Calculated reaction energies (electronic energies, gas phase; relative to separate molecules; ±0.04 eV)

# C=CN(C)C.NCC1=CC(=O)NC1=O

| product | reaction energy (eV) |
|---|---|
| CC(N(C)C)N1C(=O)C=C(CN)C1=O | -0.91 |
| CN(C)CCN1C(=O)C=C(CN)C1=O | -0.76 |